Calculated reaction path (gas phase, no zero-point energy; machine-learned potential, ±3 kJ/mol)

C/C=N/C(C)=C(/C)COC → C=C(C)/C(C)=N\C(C)OC ([1,5] shift of a group)

25
reactant, positions in Å
C -3.208 -0.292 0.486
C -1.886 0.060 -0.110
N -1.259 1.110 0.239
C -0.000 1.352 -0.367
C -0.021 2.595 -1.203
C 1.069 0.574 -0.126
C 2.427 0.783 -0.730
C 0.983 -0.587 0.818
O 0.795 -1.790 0.084
C 0.815 -2.910 0.938
H -3.963 -0.382 -0.295
H -3.511 0.466 1.202
H -3.146 -1.261 0.984
H -1.462 -0.625 -0.850
H 0.969 2.909 -1.518
H -0.478 3.400 -0.628
H -0.639 2.443 -2.090
H 2.780 -0.158 -1.153
H 3.151 1.086 0.032
H 2.436 1.527 -1.521
H 1.920 -0.664 1.386
H 0.166 -0.459 1.534
H 0.669 -3.793 0.324
H 0.015 -2.854 1.684
H 1.772 -2.989 1.464

25
transition state, 184 kJ/mol above the reactant
C -2.526 -1.152 0.212
C -1.206 -0.602 -0.255
N -1.074 0.756 -0.027
C 0.060 1.337 -0.420
C -0.040 2.704 -1.027
C 1.272 0.661 -0.246
C 2.541 0.947 -1.004
C 1.220 -0.307 0.773
O -0.007 -1.571 0.366
C -0.302 -2.301 1.555
H -3.307 -0.634 -0.342
H -2.681 -0.945 1.269
H -2.617 -2.218 0.024
H -0.971 -0.875 -1.283
H 0.886 3.267 -0.940
H -0.847 3.246 -0.538
H -0.299 2.624 -2.085
H 3.022 0.017 -1.310
H 3.268 1.509 -0.414
H 2.342 1.519 -1.909
H 2.096 -0.920 0.955
H 0.657 -0.034 1.660
H -1.051 -3.058 1.347
H -0.657 -1.641 2.350
H 0.618 -2.788 1.874

25
product, +3 kJ/mol relative to the reactant
C -2.438 -1.511 -0.472
C -1.066 -0.905 -0.706
N -1.127 0.501 -0.331
C -0.083 1.173 -0.038
C -0.273 2.617 0.336
C 1.344 0.715 -0.069
C 1.899 0.276 -1.392
C 2.097 0.801 1.032
O -0.031 -1.656 -0.100
C -0.182 -1.865 1.290
H -3.162 -1.010 -1.110
H -2.753 -1.369 0.560
H -2.425 -2.575 -0.705
H -0.836 -0.948 -1.773
H 0.111 2.801 1.340
H -1.325 2.878 0.290
H 0.300 3.255 -0.338
H 1.427 -0.646 -1.724
H 2.971 0.104 -1.313
H 1.725 1.038 -2.153
H 3.134 0.498 1.021
H 1.690 1.147 1.972
H -0.990 -2.565 1.507
H -0.367 -0.929 1.822
H 0.757 -2.286 1.639

Changing bonds at start, saddle and product (Å; atoms numbered as listed): C8–O9 1.42, 1.81, 3.44; C2–O9 3.26, 1.66, 1.42


COC/C=C(\C=O)CCl → C=CC(C=O)CCl.C=O (loss of formaldehyde)

18
reactant, positions in Å
C 0.198 0.166 2.521
O -1.062 0.643 2.087
C -1.473 0.014 0.888
C -0.700 0.569 -0.273
C 0.068 -0.080 -1.162
C 0.334 -1.544 -1.168
O -0.046 -2.344 -0.345
C 0.757 0.676 -2.253
Cl 2.535 0.662 -1.996
H 0.421 0.668 3.457
H 0.170 -0.915 2.682
H 0.984 0.390 1.796
H -1.375 -1.067 0.959
H -2.523 0.272 0.758
H -0.772 1.649 -0.368
H 0.949 -1.881 -2.021
H 0.448 1.714 -2.279
H 0.596 0.223 -3.229

18
transition state, 208 kJ/mol above the reactant
C 0.272 0.193 1.962
O -0.998 0.445 1.989
C -1.921 -0.170 0.511
C -1.160 0.423 -0.488
C 0.180 -0.015 -0.630
C 0.399 -1.498 -0.774
O 0.142 -2.320 0.070
C 1.079 0.807 -1.519
Cl 2.799 0.510 -1.137
H 0.933 1.030 2.194
H 0.609 -0.803 2.259
H 0.604 0.141 0.639
H -1.791 -1.218 0.732
H -2.884 0.250 0.758
H -1.404 1.429 -0.804
H 0.809 -1.802 -1.755
H 0.896 1.868 -1.385
H 0.946 0.546 -2.567

18
product, +29 kJ/mol relative to the reactant
C 0.266 -0.667 2.956
O -0.657 0.091 2.793
C -2.128 -0.191 -0.269
C -1.180 0.638 -0.702
C 0.305 0.402 -0.547
C 0.584 -1.081 -0.550
O 0.856 -1.731 0.430
C 1.034 1.060 -1.706
Cl 2.800 0.839 -1.567
H 1.310 -0.322 2.935
H 0.114 -1.739 3.135
H 0.653 0.819 0.398
H -1.891 -1.113 0.244
H -3.173 0.054 -0.390
H -1.464 1.568 -1.184
H 0.499 -1.565 -1.540
H 0.847 2.129 -1.728
H 0.733 0.625 -2.656

Bond lengths, start to saddle to product (Å; atoms in order): C1–H12 1.09, 1.37, 2.98; O2–C3 1.42, 1.85, 3.41; C5–H12 3.13, 1.35, 1.09


C=C1CO[C@H](C)[C@]1(C)F → C=C1COC(C)C1=C.F (loss of hydrogen fluoride)

20
reactant, positions in Å
C 0.966 1.701 1.647
C 0.357 1.166 0.595
C -0.031 1.862 -0.688
O -0.785 0.910 -1.423
C -0.312 -0.376 -1.049
C -1.306 -1.420 -1.485
C -0.069 -0.276 0.458
C 0.871 -1.312 1.018
F -1.299 -0.424 1.117
H 1.215 1.108 2.516
H 1.225 2.752 1.674
H 0.860 2.161 -1.250
H -0.656 2.737 -0.525
H 0.667 -0.555 -1.518
H -2.265 -1.239 -1.008
H -0.958 -2.415 -1.213
H -1.431 -1.380 -2.564
H 1.843 -1.244 0.533
H 0.460 -2.308 0.857
H 1.000 -1.165 2.087

20
transition state, 257 kJ/mol above the reactant
C 0.632 1.575 1.759
C 0.360 1.060 0.559
C -0.182 1.761 -0.657
O 0.128 0.880 -1.732
C 0.005 -0.461 -1.245
C -1.415 -0.974 -1.374
C 0.541 -0.339 0.168
C 1.357 -1.292 0.815
F -1.010 -1.139 1.300
H 0.991 0.951 2.565
H 0.457 2.620 1.971
H 0.304 2.712 -0.853
H -1.262 1.915 -0.577
H 0.686 -1.067 -1.842
H -2.092 -0.376 -0.770
H -1.488 -1.998 -1.019
H -1.700 -0.919 -2.424
H 1.714 -2.117 0.213
H 0.278 -1.589 1.358
H 2.046 -0.921 1.562

20
product, +44 kJ/mol relative to the reactant
C 0.815 1.656 1.648
C 0.513 1.102 0.473
C -0.118 1.792 -0.710
O 0.159 0.950 -1.822
C 0.200 -0.399 -1.359
C -1.173 -1.051 -1.425
C 0.722 -0.295 0.057
C 1.261 -1.293 0.767
F -1.579 -1.378 2.011
H 1.257 1.077 2.448
H 0.622 2.702 1.840
H 0.307 2.772 -0.914
H -1.199 1.899 -0.565
H 0.899 -0.930 -2.003
H -1.877 -0.545 -0.764
H -1.113 -2.095 -1.118
H -1.553 -1.003 -2.444
H 1.375 -2.281 0.342
H -0.789 -1.257 1.544
H 1.623 -1.140 1.775

Bond lengths, start to saddle to product (Å; atoms in order): C7–F9 1.40, 2.08, 3.21; C8–H19 1.09, 1.24, 2.19; F9–H19 2.59, 1.37, 0.93